Loss of propene, calculated barrier and reaction energy (gas phase, electronic energies; products apart; closed-shell steps only; machine-learned potential, ±0.5 kcal/mol)

barrier, reaction energy in kcal/mol
C=C(C)N=C=C(O)CCNC | C=CC.CNCCC(=O)C#N | 65.8 | -10.3
C=CCN(NCl)SC | C=CC.CS/N=N\Cl | 38.4 | -1.4
CC(C)NC(=N)Cl | C=CC.N=C(N)Cl | 62.2 | 22.2
C=CC[C@@H]1C[C@H]2CCC[C@@H]1C2 | C1=C2CCCC(C1)C2.C=CC | 72.0 | 55.0
CC(C)NCCCN | C=CC.NCCCN | 70.6 | 20.2
C=CC/N=C/P | C=CC.N#CP | 39.3 | -5.2